Isomers by computed energy, kJ/mol (gas phase, electronic energies; best shapes found)

isomer,energy
CC(/C=C/C=O)CC=O,0
C/C=C/C=C/OCC=O,71 ± 2
C=COC(C=O)/C=C/C,85 ± 2
C=CO[C@@H]1[C@@H](O)[C@@H]1C=C,162 ± 2

isomer,energy
CN/C(C)=C/C=O,0
CNC1C=COC1,59 ± 2
CNC/C=C\C=O,65 ± 2
CN[C@@H]1C[C@@H]1C=O,70 ± 2
C/N=C\C=C/OC,109 ± 2
C=COC/C=N\C,119 ± 2
CNC1[CH-][O+]=CC1,263 ± 2

isomer,energy
CO/C=C\[C@H](CC=O)[C@H]1CO1,0
CO/C=C/[C@@H](CC=O)[C@H]1CO1,10 ± 2
C=CO[C@@H](/C=C/[C@H]1CO1)OC,63 ± 2

isomer,energy
C=C[C@@H]1CO[C@H](C)O1,0
O=CCC/C=C/CO,1 ± 1
O=CCC/C=C\CO,2 ± 1
C=COC1CCOC1,34 ± 1
C=COC(C=C)CO,63 ± 1
C=CO[C@@H]1CO[C@@H]1C,99 ± 1

isomer,energy
CC(=O)C1C=C(CF)OCC1,0
CC(=O)C(/C=C\CF)CC=O,29 ± 3
C=COC(/C=C/C(C)=O)CF,100 ± 3

isomer,energy
C=CC(Br)CC=O,0
Br[C@@H]1[C@H]2CO[C@@H]1C2,59 ± 2
C=COC/C=C/Br,75 ± 2